Isomers, calculated energies in kcal/mol (gas phase, electronic energies; best shapes found; from a machine-learned potential, ±0.5 kcal/mol)

C=CC(C=C)S(C)=O  0
C=C[C-](C=C)[S+](C)O  20
C=CC(C=C)[S+]([CH2-])O  29

---

CCC#N  0
CC1=NC1  40
N=C1CC1  41
C=C1CN1  48
NC1=CC1  54